Calculated relative energies of isomers, kcal/mol (electronic energies, gas phase; best shapes found; ±0.6 kcal/mol)

isomer,energy
C[C@H]1C[C@H](C)[Si](C)(C)O1,0
C[C@H]1C[C@H]1O[Si](C)(C)C,22
CC(CC=O)[Si](C)(C)C,31
CC(/C=C\O)[Si](C)(C)C,37
CC(/C=C/O)[Si](C)(C)C,39
C[Si](C)(C)[C@@H]1C[C@@H](O)C1,46